Lowest calculated barriers found (gas phase, no zero-point energy; products apart; from a machine-learned potential, ±0.7 kcal/mol)

{"reactant": "C#C/C(=C/N(C)S)NOC", "reactions_kcal_mol": [{"product": "C#CC(=N)CN(C)S.C=O", "barrier": 28, "reaction_energy": -22, "type": "loss of formaldehyde"}, {"product": "C=C=C(NOC)C1SN1C", "barrier": 58, "reaction_energy": 0}]}